Hydrogen shift, calculated (electronic energies, gas phase; closed-shell steps only; from a machine-learned potential)

(barrier, reaction energy; kJ/mol)
CCS/C(N=O)=C1\[BH2-][S+]=C1F → CCS/C(N=O)=C1\BSC1F: 187 ± 9, -89 ± 9
CC1=NS[SiH2]C(=O)C1=O → Cc1[nH][s+][siH]c(=O)c1[O-]: 227 ± 3, 98 ± 9
C/C=C1/CC(Cl)NN(C)C1 → C/C=C1/C[C-](Cl)N[NH+](C)C1: 283 ± 3, 274 ± 3
CN[C@]1(CN)CNC[C@@H]1O → CNC1(CN)C[NH2+]C[C-]1O: 305 ± 3, 270 ± 3
CC1=C(S)[C@H]2CN[C@]1([SiH3])C2 → CC1=C(S)[C@@H]2[CH-][C@@]1([SiH3])[NH2+]C2: 310 ± 3, 280 ± 3
Nc1ccc(/C=C\Br)cc1 → N=C1C=CC(/C=C\Br)=CC1: 339 ± 3, 119 ± 3